Calculated barriers (electronic energies, gas phase; closed-shell steps only; machine-learned potential)

product, barrier (kJ/mol)

From CCC(=O)C1=NC2N=C12
CC1O/C1=C1/C=NC=N1	62 ± 3
C#[N+]/C(C#N)=C(\[O-])CC	68 ± 3

From C[C@@H]1C[C@]1(C)[C@@H](C)N
C=C[C@@]1(C)C[C@H]1C.N	312 ± 2
C.C[C@@H]1C[C@]1(C)C=N	357 ± 9
C=CN.C[C@@H]1C[C@H]1C	451 ± 2

From CO[C@@H](C)[C@H](O)Cl
COC(C)C=O.Cl	154 ± 2
CO/C(C)=C/O.Cl	202 ± 2
C/C=C(\O)Cl.CO	317 ± 2
CO/C(C)=C\Cl.O	351 ± 2
COC(C)C(=O)Cl.[H][H]	390 ± 2

From C[C@@H]1O[C@H](N)[C@@]1(Br)C=O
C/C=C(\Br)C=O.NC=O	100 ± 3
CC=O.N/C=C(\Br)C=O	151 ± 3
C[C@H](O)[C@@](Br)(C=N)C=O	246 ± 3

From C=C(OCN)OCN
C=N.CC(=O)OCN	112 ± 2
NCCC(=O)OCN	187 ± 2
C=C(O)OCN.C=N	213 ± 3
C#COCN.NCO	358 ± 2

From C=C(C)[C@@]1(C)C[C@@H]1[C@@H](C)SC
C=C(C(C)=C(C)C)C(C)SC	268 ± 9
C=C(C)[C@@]1(C)C[C@@H]1CC.C=S	299 ± 9
C=C(C)/C(C)=C(\C)C(C)SC	312 ± 3

From C=C[C@@]12NC[C@@H](C[C@H]1N)O2
C/C=C1\NCC(CC=N)O1	210 ± 3
C=CC1=NC[C@H](O)C[C@H]1N	275 ± 3
C=C=C1NC[C@H](O)C[C@H]1N	293 ± 3
C=C[C@@]1(O)NCC=C[C@H]1N	328 ± 9
C=C[C@@H]1NC[C@@H](CC=N)O1	396 ± 3
C1C[C@@]23NC[C@@H](C[C@H]2N1)O3	472 ± 3

From C=C(S)C(=C)C(=O)O
O=C(O)C1=C(S)CC1	151 ± 2
C/C(C(=O)O)=C1/CS1	188 ± 9
C=C(C(=O)O)C(C)=S	223 ± 3